Easiest reactions found, calculated (gas phase, electronic energies; products apart; from a machine-learned potential, ±0.6 kcal/mol)

C=NC(Cl)(/C=C/C)CC
1. C=C/C=C(/CC)N=C.Cl; activation energy 39.3 kcal/mol; ΔE = +17.0 kcal/mol
2. CCC1=NC[C@H](C)[C@@H]1Cl; activation energy 41.7 kcal/mol; ΔE = -21.7 kcal/mol
3. C=NC(=C=CC)CC.Cl; activation energy 43.8 kcal/mol; ΔE = +31.6 kcal/mol
4. C/C=C/C(Cl)=N/C.C=C; activation energy 54.8 kcal/mol; ΔE = +19.5 kcal/mol
5. C#CC.CC/C(Cl)=N/C; activation energy 68.4 kcal/mol; ΔE = +30.3 kcal/mol